Computed reactant, transition state and product (gas phase, electronic energies; ±0.04 eV)

C[C+](C)C.FC(F)(F)OC1CS1 → CC(C)C.FC(F)(F)OC1=[S+]C1 (hydrogen transfer between molecules)

Start (Å)
C -0.8 -3.5 3.0
S -0.1 -4.1 1.5
C -0.3 -2.5 2.2
O -1.3 -1.6 1.6
C -1.0 -0.9 0.6
F -2.1 -0.2 0.2
F 0.0 -0.1 0.8
F -0.6 -1.7 -0.5
H -1.9 -3.6 3.1
H -0.3 -3.8 3.9
H 0.6 -2.0 2.4
C 1.7 2.2 -0.6
C 0.6 1.8 -1.4
C -0.7 2.4 -1.2
C 0.7 0.8 -2.4
H 1.5 2.3 0.5
H 2.0 3.2 -0.9
H 2.6 1.5 -0.7
H -0.8 3.0 -0.2
H -1.5 1.7 -1.3
H -0.8 3.1 -2.0
H 0.6 -0.1 -1.9
H 1.7 0.8 -2.9
H -0.1 0.8 -3.2

Saddle point (Å), 0.86 eV above the start
C -0.2 -1.9 1.7
S 0.1 -2.8 0.1
C -0.8 -1.4 0.5
O -2.0 -0.9 0.3
C -2.5 -1.1 -1.0
F -3.5 -0.2 -1.1
F -1.6 -0.8 -1.9
F -3.0 -2.3 -1.1
H -0.8 -2.4 2.5
H 0.7 -1.4 2.1
H 0.1 -0.2 0.2
C 1.7 1.0 1.1
C 0.8 0.8 -0.1
C -0.3 1.9 -0.2
C 1.5 0.4 -1.3
H 1.1 1.2 2.1
H 2.3 1.9 1.0
H 2.3 0.1 1.3
H -0.9 2.0 0.7
H -0.9 1.7 -1.1
H 0.3 2.8 -0.4
H 2.1 -0.5 -1.2
H 2.2 1.3 -1.6
H 0.8 0.3 -2.2

Product (Å), 0.66 eV from the start
C -0.3 -1.9 2.0
S -0.3 -3.0 0.4
C -1.2 -1.7 0.9
O -2.2 -1.0 0.5
C -2.9 -1.2 -0.7
F -3.9 -0.4 -0.8
F -2.0 -1.0 -1.7
F -3.3 -2.5 -0.8
H -0.7 -2.4 2.9
H 0.5 -1.2 2.0
H 0.3 -0.1 -0.3
C 1.7 0.9 1.0
C 0.9 0.8 -0.3
C -0.0 2.0 -0.4
C 1.8 0.7 -1.5
H 1.1 1.0 1.9
H 2.4 1.7 1.0
H 2.4 -0.0 1.1
H -0.7 2.0 0.5
H -0.6 1.9 -1.3
H 0.5 2.9 -0.4
H 2.5 -0.1 -1.4
H 2.4 1.6 -1.6
H 1.3 0.6 -2.4

Changing bonds at start, saddle and product (Å; atoms numbered as listed): C3-H11 1.08, 1.60, 2.51; H11-C13 5.33, 1.15, 1.10